[1,5] shift of a group: 12 computed examples (electronic energies, gas phase; closed-shell steps only)

(barrier; kcal/mol)
Cc1nccn1C>>CC1=NC(C)C=N1  66 ± 1
O=C([O-])C(F)CC1CCC1>>O=C1OCCC[CH-]CC1F  88 ± 2
CSCC(CO)C(=O)[O-]>>COC(=O)C(CO)C[S-]  76 ± 1
NNC[SiH2]/C(CO)=C(\S)N=S>>C=C([SiH2]CNN)/C(S)=N\SO  24 ± 2
C=NC=C=C1CO1>>C1#CCOCN=C1  39 ± 1
OC/C=C1/C=CC=[O+]1>>C=CC1=[O+]C(O)C=C1  59 ± 1
CC1C=C(O)C=C1Cl>>CC1C=C(Cl)C=C1O  53 ± 1
CS(=O)(=O)CCC(=O)[O-]>>COC(=O)CCS(=O)[O-]  73 ± 1
CC/N=C(/OC)C(C)=O>>C=N/C(OC)=C(/C)OC  82 ± 2
C=C/C=C1/CC1CO>>C=C1C=CCC1CO  40 ± 2
CS(=O)(=O)CC(C#N)C(=O)[O-]>>COC(=O)C(C#N)CS(=O)[O-]  73 ± 1
C#C/C(=N\CCC)N(C)C>>C=NC(=C=CCC)N(C)C  71 ± 1